Calculated reaction path (electronic energies, gas phase; ±0.03 eV)

COC(Cl)C(=C=O)CSS → COC(Cl)C1(C=O)CS1=S

Start (Å)
C -1.33 -2.17 -1.13
O -0.15 -1.43 -0.85
C -0.36 -0.08 -0.76
Cl -0.68 0.66 -2.39
C 0.84 0.56 -0.15
C 1.46 1.56 -0.74
O 2.05 2.43 -1.23
C 1.28 0.12 1.21
S 0.04 0.46 2.51
S -0.00 2.50 2.51
H -1.06 -3.22 -1.06
H -1.70 -1.94 -2.13
H -2.10 -1.94 -0.39
H -1.27 0.13 -0.19
H 1.41 -0.96 1.24
H 2.22 0.59 1.50
H -0.90 2.68 1.53

Saddle point (Å), 1.55 eV above the start
C -1.53 -2.09 -0.97
O -0.42 -1.37 -0.43
C -0.37 -0.06 -0.84
Cl 0.11 0.06 -2.61
C 0.67 0.68 -0.06
C 0.59 2.09 -0.07
O 0.61 3.00 -0.84
C 1.45 -0.02 0.97
S 0.33 0.23 2.43
S 0.75 2.12 2.83
H -1.44 -3.11 -0.60
H -1.50 -2.08 -2.05
H -2.47 -1.65 -0.62
H -1.35 0.41 -0.81
H 1.51 -1.09 0.78
H 2.41 0.42 1.21
H 0.42 2.40 1.16

Product (Å), 0.57 eV from the start
C -1.63 -2.08 -0.87
O -0.61 -1.34 -0.21
C -0.44 -0.07 -0.70
Cl 0.35 -0.10 -2.34
C 0.47 0.70 0.21
C 0.48 2.18 0.01
O -0.30 2.74 -0.72
C 1.67 0.03 0.76
S 0.38 0.21 2.04
S 0.80 1.68 3.24
H -1.71 -3.03 -0.35
H -1.36 -2.25 -1.91
H -2.58 -1.55 -0.82
H -1.38 0.45 -0.86
H 1.84 -0.99 0.45
H 2.53 0.64 0.97
H 1.23 2.73 0.60

Bond lengths, start to saddle to product (Å; atoms in order): S10–H17 1.34, 1.72, 2.88; C5–S9 2.78, 2.56, 1.90; C6–H17 3.47, 1.28, 1.10